Computed reactions, easiest found (electronic energies, gas phase; reactants and products apart; closed-shell steps only)

reaction, barrier, reaction energy (kcal/mol)
C=C1NCCC1O[SiH3] -> C1C[C@H]2O[SiH2]C[C@@H]2N1 | 47.9 ± 0.6 | -10.7 ± 0.6
C=C1NCCC1O[SiH3] -> CC1=[NH+]CCC1[SiH2][O-] | 52.4 ± 0.6 | -2.6 ± 0.6
C=C1NCCC1O[SiH3] -> C=C1C=CCN1.O[SiH3] | 63.9 ± 0.6 | 10.7 ± 0.6
C=C1NCCC1O[SiH3] -> CC1=NCCC1O[SiH3] | 66.4 ± 0.6 | -7.3 ± 0.6
C=C1NCCC1O[SiH3] -> C=CC(O[SiH3])C(C)=N | 79.2 ± 2.1 | 9.2 ± 0.6
C=C1NCCC1O[SiH3] -> CC1=[NH+][CH-]CC1O[SiH3] | 80.7 ± 0.6 | 31.4 ± 0.6
C=C1NCCC1O[SiH3] -> C=C1[NH2+]C[CH-]C1O[SiH3] | 81.5 ± 0.6 | 72.0 ± 0.6
C=C1NCCC1O[SiH3] -> C=NC(=C)C(C)O[SiH3] | 110.1 ± 0.6 | 15.2 ± 0.6
CNC(C)C#N.CSSC#CBr -> CNC(C)=C=N/C(Br)=C/SSC | 45.1 ± 0.8 | -17.0 ± 0.9
C=C1C=NCN1C -> C=NC1C/C1=N\C | 68.4 ± 2.1 | 40.8 ± 0.5
C=C1C=NCN1C -> Cc1cncn1C | 71.8 ± 0.5 | -23.9 ± 0.5
C=C1C=NCN1C -> C=C1[C]NCN1C | 80.6 ± 0.5 | 35.9 ± 0.5
CC/N=C\C(=O)/C=C/O -> C/C=N/C=C(O)/C=C/O | 33.4 ± 0.6 | -5.2 ± 0.6
CC/N=C\C(=O)/C=C/O -> C\C=N/C=C(O)/C=C/O | 35.2 ± 0.6 | -3.6 ± 0.6
CC/N=C\C(=O)/C=C/O -> C/C=N/[C@H]1C(=O)C[C@H]1O | 58.7 ± 0.6 | -1.0 ± 0.6
CC/N=C\C(=O)/C=C/O -> CC/N=C\C(=O)CC=O | 59.0 ± 0.6 | -1.4 ± 0.6
CC/N=C\C(=O)/C=C/O -> CC/[NH+]=C\C(=O)/C=C/[O-] | 60.2 ± 0.6 | 10.9 ± 0.6
CC/N=C\C(=O)/C=C/O -> CC/N=C\C(O)=C=CO | 63.7 ± 0.6 | 25.8 ± 0.6
CC/N=C\C(=O)/C=C/O -> CCN=C=C(O)/C=C/O | 71.1 ± 0.7 | 21.7 ± 0.6
C=CC(C)NC(C)=C=C(C)C -> C/C=C\CC(C(C)=N)=C(C)C | 38.1 ± 0.8 | -20.8 ± 0.8
CC1CN=CC=C1O -> C[C@H]1C=NC=C[C@@H]1O | 45.8 ± 0.6 | 6.7 ± 0.6
CC1CN=CC=C1O -> C[C@H]1C=NC=C[C@H]1O | 46.9 ± 0.6 | 6.5 ± 0.6
CC1CN=CC=C1O -> CC1=C(O)C=CNC1 | 49.4 ± 0.6 | 3.6 ± 0.6
CC1CN=CC=C1O -> CN1C=CC(O)=CC1 | 72.3 ± 0.6 | 9.6 ± 0.6
CC1CN=CC=C1O -> CCC/N=C\C=C=O | 84.3 ± 0.6 | 15.5 ± 0.6
CC1CN=CC=C1O -> C.O=C1C=CN2CC12 | 86.9 ± 0.6 | 28.4 ± 0.6
FC1=C(F)CCC1 -> FC1=CCC=C1F.[H][H] | 67.4 ± 0.5 | 31.9 ± 0.5
FC1=C(F)CCC1 -> F[C@H]1[C@H]2CC[C@@]12F | 85.4 ± 2.1 | 28.0 ± 0.5
FC1=C(F)CCC1 -> F.FC1=C=CCC1 | 113.8 ± 0.5 | 67.4 ± 0.5
FC1=C(F)CCC1 -> FCC1=C(F)CC1 | 119.6 ± 0.5 | 21.6 ± 0.5
C=CN(CCC)C(=O)CC -> C/C=N/C(=O)CC.C=CC | 63.3 ± 0.7 | 25.3 ± 0.7
C=CN(CCC)C(=O)CC -> C=CN(CCC)/C(O)=C/C | 69.8 ± 0.7 | 24.6 ± 0.7
C=CN(CCC)C(=O)CC -> CCC(=O)N1CCCC1C | 102.3 ± 0.7 | -16.3 ± 0.7
C=CN(CCC)C(=O)CC -> C=CN(CCC)C(C)C=O | 140.1 ± 0.7 | 24.0 ± 0.7
CCCC(C)(OC)N(C)C -> C=C(CCC)N(C)C.CO | 48.7 ± 0.7 | 14.4 ± 0.7
CCCC(C)(OC)N(C)C -> C=O.CCCC(C)N(C)C | 86.3 ± 2.1 | 13.7 ± 0.7
CCCC(C)(OC)N(C)C -> C=C(OC)N(C)C.CCC | 90.1 ± 0.7 | 16.0 ± 0.7
CCCC(C)(OC)N(C)C -> C.CC/C=C(\OC)N(C)C | 91.4 ± 0.8 | 15.2 ± 0.7
CC/C(N)=C(/C)CCl -> C=C(C)C(N)(Cl)CC | 24.3 ± 0.6 | -0.9 ± 0.6
CC/C(N)=C(/C)CCl -> CCC(=N)C(C)CCl | 63.9 ± 0.6 | -1.5 ± 0.6
CC/C(N)=C(/C)CCl -> CC1=C(N)CCC1.Cl | 71.3 ± 0.6 | 0.9 ± 0.6
CC/C(N)=C(/C)CCl -> C/C=C(/[NH3+])[C-](C)CCl | 76.5 ± 0.6 | 61.4 ± 0.6
CC/C(N)=C(/C)CCl -> C.C=C(N)/C(C)=C\Cl | 83.8 ± 2.1 | 21.6 ± 0.6
C[C@]12C[C@H]1C2=N.O=C1CC2=NB12 -> CC1(C2=[N+]=BC(=O)C2)CC=C1[NH-] | -0.1 ± 0.9 | -58.6 ± 2.2
C[C@H](O)C#C[C@@](C)(Cl)CCl -> CC(=C=C(Cl)C(C)O)CCl | 46.8 ± 0.7 | -2.4 ± 0.7
C[C@H](O)C#C[C@@](C)(Cl)CCl -> C/C(C#CC(C)O)=C/Cl.Cl | 54.0 ± 0.7 | 13.8 ± 0.7
C[C@H](O)C#C[C@@](C)(Cl)CCl -> C/C(C#CC(C)O)=C\Cl.Cl | 54.3 ± 0.7 | 13.9 ± 0.7